Calculated relative energies of isomers, kcal/mol (gas phase, electronic energies; best shapes found; machine-learned potential)

N=C(N)/C(F)=C/F < NC1=NC1(F)CF < NC1=C(F)C(F)N1
0.0, 14.7 ± 0.5, 20.3 ± 0.5

C[C@@H]1CS[C@@](C)(F)[C@]1(C)CF < C[C@H]1CC[C@@](F)(S)[C@]1(C)CF < CC1(C)S[C@@](C)(F)[C@]1(C)CF < C=C(C)[C@@](C)(CF)[C@](C)(F)S < C=C(C)C(S)(CF)C(C)(C)F
0.0, 4.4 ± 0.8, 11.2 ± 0.8, 22.5 ± 0.8, 22.9 ± 0.8

CC(C)(Br)CC#N < CC(CBr)CC#N < CC(C)(C#N)CBr
0.0, 2.1 ± 0.5, 3.3 ± 0.5

C=C1COC(C)(C(C)=O)C1 < C=C1O[C@@]2(C)CO[C@]1(C)C2 < C=C(CO)CC(=C)C(C)=O < C[C@@H]1OCC2=CO[C@]1(C)C2 < C[C@]1(O)CC2=C[C@]1(C)OC2
0.0, 1.7 ± 0.4, 11.3 ± 0.4, 38.3 ± 0.4, 75.7 ± 2.0

CC1=NNCC1=S < C=C1NNCC1=S < C=C1NN[C@@H]2S[C@H]12 < CC12NN1CC2=S < C=C1[NH+]=NCC1[S-] < C=C1N2NCC12S
0.0, 19.1 ± 0.5, 20.7 ± 0.5, 43.2 ± 0.5, 49.2 ± 2.1, 68.2 ± 0.5

C[C@@H]1C[SiH2][C@]12COC(=O)N2 < CC(C[SiH3])C1=NC(=O)OC1 < C[C@@H]1C[SiH2][C@@]1(CO)N=C=O < C[C@@H]1C[SiH2][C@]12COC(O)=N2 < C=CC[SiH2]/C(CO)=N/C=O
0.0, 2.1 ± 0.7, 15.2 ± 0.7, 15.9 ± 0.7, 33.5 ± 0.7

C=C1C(=S)[C@@H](Cl)C[C@]1(C)O < C=C(C(C)=O)C(=S)C(C)Cl < C=C=C(S)C(Cl)CC(C)=O
0.0, 5.4 ± 0.7, 21.3 ± 0.7

C=C(CF)N=N < FCC1=NNC1 < F/C=C1\CNN1 < FCC1[CH-][NH+]=N1
0.0, 6.2 ± 0.4, 17.6 ± 0.4, 31.4 ± 0.5

CCC1CCC=C1N=O < C=C/C=C(\CCC)N=O < C=CC1ON=C1CCC
0.0, 11.6 ± 2.1, 14.0 ± 2.1

C=C1CC=C1C(C)Br < C=C=C(C=C)C(C)Br < C=C1CC[C@@]12C[C@@H]2Br < C[C@@H](Br)C1=C[C@@H]2C[C@H]12 < CC1=CC=C1C(C)Br
0.0, 4.5 ± 0.6, 9.4 ± 0.6, 17.9 ± 0.6, 31.1 ± 0.6